Calculated barriers (gas phase, no zero-point energy; relative to separate molecules; closed-shell steps only)

From C=C(S)N(C)C#CC
* C=C([S-])[N+](C)=C=CC, activation energy 26.3 ± 0.6 kcal/mol  ([1,5] hydrogen shift)
* CC#CN(C)C(C)=S, activation energy 43.0 ± 0.6 kcal/mol  ([1,3] hydrogen shift)
From COC(C)C(=O)C(C)=N
* C=CC(=O)C(C)=N.CO, activation energy 67.7 ± 0.6 kcal/mol  (loss of methanol)
* C=COC.CC(=N)C=O, activation energy 81.7 ± 0.7 kcal/mol
* CO[C@H](C)[C@]1(O)N=C1C, activation energy 86.5 ± 0.6 kcal/mol
* CC#N.COC(C)C=O, activation energy 96.5 ± 0.8 kcal/mol
From N/C=C\N=C1\CNNCS1
* C=NNC/C(S)=N/C=C\N, activation energy 38.2 ± 0.7 kcal/mol
* N=C/C=N\C1CNNCS1, activation energy 47.9 ± 0.7 kcal/mol  ([1,5] hydrogen shift)
From C/N=C(/N)CCl.CSC1=NC1
* CSC1(N(C)/C(N)=C/Cl)CN1, activation energy 29.9 ± 0.8 kcal/mol  (addition)
* CNC(N)(CCl)N1C=C1SC, activation energy 41.6 ± 0.8 kcal/mol  (addition)
* C/N=C(\CCl)NC1=NC1.CS, activation energy 53.3 ± 0.8 kcal/mol
From CC1=C2CC12C
* C=C1C(C)=C1C, activation energy 36.3 ± 0.3 kcal/mol  (ring opening)
* C=C1CC=C1C, activation energy 48.2 ± 0.3 kcal/mol
* C=C=C1CC1C, activation energy 77.8 ± 0.2 kcal/mol
From C/C(=C\O)CN.CC(O)/C=C/S
* C[C@H](O)/C=C/S[C@@](C)(CN)CO, activation energy 45.8 ± 0.9 kcal/mol  (addition)